Addition, calculated (gas phase, no zero-point energy; relative to separate molecules; closed-shell steps only; ±0.8 kcal/mol)

barrier in kcal/mol
NNC(Br)Br.OC(F)C=S | NN(C(Br)Br)[C@@H](S)[C@@H](O)F | 21.1
C/N=N/S.C=C(S)C(C)F | C=NN(S)C[C@@H](S)[C@@H](C)F | 39.6
C/N=C(/Cl)C#N.CC[Si](C)(C)S | CC[Si](C)(S)CC(=N)/C(Cl)=N\C | 89.6
N#C[SiH](O)F.SCc1ncco1 | N=C(SCc1ncco1)[SiH](O)F | 39.3
ClC1C=CO1.OC1(CCl)CO1 | ClC[C@@]1(O[C@H]2C[C@@H](Cl)O2)CO1 | 40.9
C=C1C[C@@H]2S[C@H]12.CC1=NCC1F | C[C@]1(CC2=C[C@@H]3S[C@H]23)NC[C@@H]1F | 34.9